Easiest reactions found, calculated (electronic energies, gas phase; products apart; closed-shell steps only; from a machine-learned potential, ±3 kJ/mol)

From C/C=C(/C)C(OOC)SC

| product | barrier (kJ/mol) | reaction energy (kJ/mol) | kind |
|---|---|---|---|
| C=S.CC/C(C)=C/OOC | 184 | +112 |  |
| C=C/C(C)=C\OOC.CS | 227 | +87 | loss of methanethiol |